Loss of ethylene, calculated barrier and reaction energy (gas phase, no zero-point energy; products apart; closed-shell steps only; from a machine-learned potential, ±0.7 kcal/mol)

(barrier, reaction energy; kcal/mol)
C=C([C@H](N)CC)[C@H](N)CC → C=C.CCC(N)/C(C)=C/N: 60.7, +22.3
C=C1N(CC)C=NC(=S)P1C → C=C.Cc1ncnc(=S)p1C: 61.2, +27.8
CCC(Br)C(=O)NCF → C=C.O/C(=C/Br)NCF: 69.1, +52.7
B/C(CCC)=C(\C)CO → BC(=C)C(C)CO.C=C: 54.8, +25.6
C=C(OCCO)/C(=C/C)CC → C=C.CC=C=C(C)OCCO: 75.5, +40.9
CC=C=C(CC)CCF → C=C.CCC#CCCF: 57.8, +27.9
CCSC(/C=C/Br)=C(\C)F → C=C.CC(F)C(=S)/C=C/Br: 51.9, +27.2
CCO/C(=C/NC)CC=O → C=C.CNCC(=O)CC=O: 50.2, +10.1
CCN(O)C1=CC1 → C=C.ON=C1CC1: 49.6, -0.7
C=C1C(F)N=C(C)N1CC → C=C.C=C1N=C(C)NC1F: 65.8, +21.4